Reactions found by calculation (gas phase, electronic energies; ±0.6 kcal/mol)

O=[C:1]1[C@@H:2]2OCC[C@@:4]1(F)[CH2:3]2>>O=[C:1]=[C:4](F)CCO[CH:2]=[CH2:3]
broken C1–C2, C3–C4
energy change +25.2 kcal/mol   Ea = 45.9 kcal/mol

O=[C:1]1[C@@H:2]2OCC[C@@:4]1(F)[CH2:3]2>>O=[C:1]1[C@H:2]2OCC[C@@:4]2(F)[CH2:3]1
broken C1–C4, C2–C3; formed C1–C3, C2–C4
energy change -6.2 kcal/mol   Ea = 49.3 kcal/mol

F[C@]12C[C@H:2](C1=[O:1])[O:4][CH2:3]C2>>FC1(C[CH:3]=[O:4])C[CH:2]=C1[OH:1]
broken C2–O4, C3–H5; formed O1–H5
energy change +4.7 kcal/mol   Ea = 64.3 kcal/mol

O=C1[C@@]2(F)CC[O:3][C@@H:1]1[CH2:2]2>>O=C1C(F)(CC[OH:3])[CH:2]=[CH:1]1
broken C1–O3, C2–H4; formed O3–H4
energy change +3.4 kcal/mol   Ea = 73.0 kcal/mol

O=C1[C@H]2C[C@]1(F)[CH2:1][CH2:2][O:3]2>>O=C1[C@H]([OH:3])C[C@]1(F)[CH:1]=[CH2:2]
broken C1–H4, C2–O3; formed O3–H4
energy change +6.7 kcal/mol   Ea = 87.8 kcal/mol

F[C@@]12CCO[C@@H:3]([C:2]1=[O:1])[CH2:4]2>>F[C@@]12CCO[C:3][C@:2]1([OH:1])[CH2:4]2
broken C3–C4, C3–H5; formed O1–H5, C2–C4
energy change +53.2 kcal/mol   Ea = 92.7 kcal/mol